Addition: 15 computed examples (gas phase, electronic energies; relative to separate molecules; closed-shell steps only; ±4 kJ/mol)

(reaction energy; kJ/mol)
C1OCc2nc1ns2.CN=C=C=NN>>CN=C=C(N=N)N1C2=NSC1COC2  -329
C=C1CPCO1.N#CNOCO>>CC1(N=C=NOCO)CPCO1  -70
C=CPC.O=C=CC(F)=S>>C=C(PC)C(=O)/C=C(/F)S  -90
C=CSF.NCC(=O)CP>>CC(O/C(=C\N)CP)SF  -25
C=CC(=N)C#N.N#CC(=N)O>>CC(NC(=O)C#N)C(=N)C#N  -124
CC#CC(C)F.ON1C=CSC1>>CC(F)=C=C(C)C1CSCN1O  -105
C=C(Cl)C1C=N1.CNC1C=C1N>>CN[C@@H]1C(=N)[C@H]1[C@@](C)(Cl)[C@H]1C=N1  -154
C1=NN[SiH2]C1.C=C1CP1S>>SP1C=C1CC1C[SiH2]NN1  -42
CB(N)NS.N=C(P)CPCl>>CB(N)NS[PH3]C(=N)CPCl  61
CN1SC([O-])=C=[S+]1.ClCC1=CON1>>CN1SC(=O)[C@@H]([C@H](Cl)C2=CON2)S1  -218
C/C=N\Cl.C=C(F)C1=NN1>>C=CN(Cl)CC(F)C1=NN1  -23
C=CC(=N)C#N.N#CC(=N)O>>C=C/C(C#N)=N/C(N)(O)C#N  -30
C=C[C@@H]1C[C@H]1S.N[C@H]1OC[C@H]1F>>F[C@@H]1CO[C@@H]1NCC[C@@H]1C[C@H]1S  -69
C=C(O)BCC.CP1NC1(F)S>>CCB[C@@H](O)CN1P(C)[C@]1(F)S  -34
C=COC(=O)Cl.CC(C)OCBr>>CC(C)(CCOC(=O)Cl)OCBr  -107